[3,3] sigmatropic shift: 6 computed examples (gas phase, no zero-point energy; closed-shell steps only; ±0.6 kcal/mol)

reaction energy, barrier in kcal/mol
C#CSC(CN)C(=C)C>>C/C(=C\CN)CC=C=S  -13.2  24.2
C#CNC(N)(CO)N=C>>N=C=CC/N=C(\N)CO  -25.0  25.9
NC(C(=S)Br)C1C=C1>>N/C=C(/Br)SC1C=C1  0.1  26.0
C=NOC/C(N)=C\CC>>C=C(N)C(CC)CN=O  2.4  35.4
C=C=CC=C=S>>C#CCSC#C  21.7  42.6
C=CCC(CF)C(=O)OC>>C=CCO/C(=C\CF)OC  36.6  58.6